Lowest calculated barriers found (gas phase, no zero-point energy; products apart; closed-shell steps only; from a machine-learned potential)

Start: C[C@@H]1O[C@@H](Cl)C1=C=O

| product | reaction energy (kcal/mol) | barrier (kcal/mol) | kind |
|---|---|---|---|
| CC1OC=C1C(=O)Cl | -14.3 ± 0.6 | 24.5 ± 0.6 | [1,3] shift of a group |
| CC=C=C=O.O=CCl | +11.7 ± 0.6 | 37.4 ± 0.6 | retro-[2+2] cycloaddition |
| CC=O.O=C=C=CCl | +17.1 ± 0.6 | 47.4 ± 0.6 | retro-[2+2] cycloaddition |
| C=COC(Cl)C#CO | +31.4 ± 0.6 | 62.5 ± 0.6 |  |

Start: C=NC(F)Cl

| product | reaction energy (kcal/mol) | barrier (kcal/mol) | kind |
|---|---|---|---|
| F/C=N/CCl | -6.6 ± 0.3 | 40.4 ± 0.3 | [1,3] shift of a group |
| FC/N=C/Cl | -3.8 ± 0.3 | 60.7 ± 0.4 | [1,3] shift of a group |
| FN1CC1Cl | +54.9 ± 0.4 | 96.8 ± 0.5 |  |

Start: CC1(F)CNC=NO1

| product | reaction energy (kcal/mol) | barrier (kcal/mol) | kind |
|---|---|---|---|
| CC1(F)CN[C]NO1 | +24.5 ± 0.6 | 62.3 ± 0.6 | [1,2] hydrogen shift |
| C=C(C)F.N=CN=O | +55.2 ± 2.1 | 76.2 ± 0.7 | retro-[4+2] cycloaddition |
| C=C(F)CNCN=O | +42.8 ± 0.6 | 82.1 ± 0.6 |  |
| C=N/C=N\OC(C)F | +22.9 ± 0.6 | 113.4 ± 0.6 |  |

Start: CC#COC(C)(C)SCl

| product | reaction energy (kcal/mol) | barrier (kcal/mol) | kind |
|---|---|---|---|
| CC(=C=O)[S+](Cl)[C-](C)C | -6.8 ± 0.6 | 28.0 ± 0.6 | [2,3] sigmatropic shift |
| C=C(C)SCl.CC=C=O | -10.3 ± 0.6 | 32.8 ± 0.6 |  |
| CC(=C=O)C(C)(C)SCl | -36.6 ± 0.6 | 43.8 ± 2.1 | [1,3] shift of a group |
| C/C(Cl)=C1/OC(C)(C)S1 | -32.0 ± 0.6 | 56.7 ± 2.2 |  |
| CC#CSCl.CC(C)=O | -3.6 ± 0.6 | 59.9 ± 0.6 | loss of acetone |

Start: C=C(C)N(CCC)SCO

| product | reaction energy (kcal/mol) | barrier (kcal/mol) | kind |
|---|---|---|---|
| C=O.CCC[N+]([S-])=C(C)C | +14.1 ± 0.7 | 31.1 ± 0.7 | loss of formaldehyde |
| C=C(C)NCCC.OC=S | -2.4 ± 0.7 | 59.2 ± 0.7 |  |
| C=CC.CC(C)=NSCO | +8.4 ± 0.7 | 61.5 ± 0.7 | loss of propene |
| C=C(C)NSCO.C=CC | +17.5 ± 0.7 | 80.0 ± 0.7 | loss of propene |

Start: C=C[C@@H]1[C@@H](C)C(=S)[C@@]1(C)CC

| product | reaction energy (kcal/mol) | barrier (kcal/mol) | kind |
|---|---|---|---|
| C=C(CC)C(=S)C(C)/C=C\C | +0.5 ± 0.8 | 39.6 ± 0.8 |  |
| C=C/C=C(\C)CC.CC=C=S | +26.0 ± 0.8 | 45.5 ± 2.2 | retro-[2+2] cycloaddition |
| C=C[C@@H]1C(C)=C(S)[C@@]1(C)CC | +5.6 ± 0.8 | 52.2 ± 0.8 |  |
| C/C=C/C(C)C(=S)/C(C)=C/C | -1.0 ± 0.8 | 52.5 ± 0.8 |  |
| C=C(CC)C(=S)C(C)/C=C/C | -0.4 ± 0.8 | 53.1 ± 0.8 |  |
| C=CC(=S)C(C)(/C=C/C)CC | +1.9 ± 0.8 | 54.1 ± 0.8 |  |

Start: C/C=N/C(CC)C(C)(C)F

| product | reaction energy (kcal/mol) | barrier (kcal/mol) | kind |
|---|---|---|---|
| C=C(C)C(CC)/N=C/C.F | +19.4 ± 0.7 | 58.6 ± 0.7 | loss of hydrogen fluoride |
| C=C.CC/N=C/C(C)(C)F | +30.3 ± 0.7 | 59.9 ± 0.7 | loss of ethylene |
| C/C=N/C(CC)=C(C)C.F | +16.7 ± 0.7 | 61.2 ± 0.7 | loss of hydrogen fluoride |
| C=C(C)F.CC/C=N/CC | +28.9 ± 0.7 | 65.7 ± 0.7 |  |
| C=C(C)F.CC/C=N\CC | +32.9 ± 0.7 | 69.3 ± 0.7 |  |
| C/C=N/CCC.C=C(C)F | +28.6 ± 0.7 | 112.3 ± 0.7 |  |

Start: CPC#CCOC(C)[SiH2]N

| product | reaction energy (kcal/mol) | barrier (kcal/mol) | kind |
|---|---|---|---|
| C=C=CPC.CC(=O)[SiH2]N | +3.2 ± 0.7 | 42.2 ± 0.7 |  |
| CC(OCC1=P(C)=C1)[SiH2]N | +1.7 ± 0.7 | 58.9 ± 2.1 |  |
| C=C=C=PC.CC(O)[SiH2]N | +16.4 ± 0.7 | 59.5 ± 0.7 |  |
| CPC1=CCOC(C)[SiH2]N1 | -25.6 ± 0.7 | 84.0 ± 0.7 |  |